Easiest reactions found, calculated (electronic energies, gas phase; reactants and products apart; ±3 kJ/mol)

{
  "reactant": "C=C=C(N)C(O)=C=C",
  "reactions_kj_mol": [
    {
      "product": "C=C1C(=C)C(O)=C1N",
      "barrier": 90,
      "reaction_energy": -106,
      "type": "ring closure (ring of 4)"
    },
    {
      "product": "C#C/C(O)=C(/N)C=C",
      "barrier": 166,
      "reaction_energy": -84,
      "type": "[1,5] hydrogen shift"
    },
    {
      "product": "C#CC1(O)C(C)=C1N",
      "barrier": 205,
      "reaction_energy": 49
    }
  ]
}

{
  "reactant": "BrC1=CCCN1.C/C=N\\SC",
  "reactions_kj_mol": [
    {
      "product": "CSN[C@@H](C)[C@]1(Br)C=CCN1",
      "barrier": 168,
      "reaction_energy": -98,
      "type": "addition"
    },
    {
      "product": "BrC1=NCCC1.C/C=N\\SC",
      "barrier": 200,
      "reaction_energy": -38,
      "type": "hydrogen shift, carried by another molecule"
    }
  ]
}